Calculated reaction energies (gas phase, no zero-point energy; relative to separate molecules; ±0.7 kcal/mol)

product, reaction energy (kcal/mol)

C#CCC(=C)C.CBC
C#CCC(C)(C)B(C)C	-31.0  (addition)

---

C=C/C=C/CC(C)=O.C=P
CC(=O)CC1C=CCPC1	-46.0  ([4+2] cycloaddition)
C=CC(/C=C/C(C)=O)PC	-27.6  (addition)
C=C/C=C/C=C(/C)OPC	-28.3  (addition)
C=PCC/C=C/CC(C)=O	-23.3  (addition)
C=PC(/C=C\C)CC(C)=O	-24.1  (addition)
C=C/C=C/CC(=C)OPC	-22.1  (addition)
C=PC(C)/C=C/CC(C)=O	-25.2  (addition)